Calculated reactions, lowest barriers found (gas phase, electronic energies; relative to the pair in contact; products in contact; from a machine-learned potential)

Start: NCCF.[NH4+]

| product | barrier (kJ/mol) | reaction energy (kJ/mol) |
|---|---|---|
| N.[NH3+]CCF | 5 ± 1 | -1 ± 1 |

Start: C=CCC(=O)OC(C)=O.[BH4-]

| product | barrier (kJ/mol) | reaction energy (kJ/mol) |
|---|---|---|
| B.C=CCC(=O)[O-].CC=O | 80 ± 3 | 62 ± 3 |
| B.CC(=O)C(C)CC(=O)[O-] | 133 ± 3 | -41 ± 3 |
| CC(=O)OC(=O)CC1[BH2-]C1.[H][H] | 290 ± 3 | 15 ± 3 |

Start: C[S-].FCBr

| product | barrier (kJ/mol) | reaction energy (kJ/mol) |
|---|---|---|
| CSCF.[Br-] | 21 ± 2 | -157 ± 2 |

Start: C=[NH2+].FCc1ccco1

| product | barrier (kJ/mol) | reaction energy (kJ/mol) |
|---|---|---|
| NCC1C=CC(CF)=[O+]1 | 30 ± 3 | 7 ± 3 |
| NCC1(CF)C=CC=[O+]1 | 36 ± 3 | 25 ± 3 |
| C=C1C=CC=[O+]1.C=N.F | 74 ± 3 | 47 ± 3 |
| C=C1C=CC=[O+]1.NCF | 89 ± 3 | 57 ± 3 |
| C=N.FCC1=[O+]CC=C1 | 105 ± 3 | 87 ± 3 |
| C=N.FCC1C=CC=[O+]1 | 112 ± 3 | 97 ± 3 |